Calculated relative energies of isomers, kcal/mol (gas phase, no zero-point energy; best shapes found; ±0.6 kcal/mol)

| isomer | energy |
|---|---|
| COC1(N)CCCO1 | 0 |
| COC(=N)CCCO | 3 |
| CO/C=N/CCCO | 10 |
| CO/C(N)=C\CCO | 17 |

| isomer | energy |
|---|---|
| CO/C(N)=C/C(C)=O | 0 |
| COC(=N)/C=C(/C)O | 2 |
| COC(=N)CC(C)=O | 4 |
| C=C(O)CC(=N)OC | 15 |